Loss of methane, calculated (gas phase, no zero-point energy; closed-shell steps only)

(barrier; eV)
C[C@@]12C=CC[C@H]1OCNC=N2 | C.C1=CC2=NC=NCOC2C1 | 3.27 ± 0.03
CC/C=C(\C)CC(C)P | C.C=CC(=C)CC(C)P | 3.45 ± 0.09
CN1CCCC1(C)CC=O | C.CN1CCC/C1=C/C=O | 3.98 ± 0.03
CSC(C)C(C)(C)N | C.CSC(C)C(C)=N | 3.69 ± 0.09
C[C@@]1(O)OCC[C@H]1CO | C.O=C1OCCC1CO | 3.68 ± 0.02
CC1=C(CCl)C1C | C.C=C1C=C1CCl | 4.02 ± 0.02